Computed reactions, easiest found (electronic energies, gas phase; relative to the pair in contact; products in contact; closed-shell steps only; from a machine-learned potential, ±0.7 kcal/mol)

C=[N+]([O-])[O-].CC(=O)NC(C)=O

| product | barrier (kcal/mol) | reaction energy (kcal/mol) | kind |
|---|---|---|---|
| C=C([O-])NC(C)=O.C[N+](=O)[O-] | 33.9 | 25.1 | hydrogen transfer between molecules |

C=C[O-].N=C=NCCO

| product | barrier (kcal/mol) | reaction energy (kcal/mol) | kind |
|---|---|---|---|
| CC=O.[N-]=C=NCCO | 5.2 | -14.8 | hydrogen transfer between molecules |
| CC=O.N=[C-]/N=C/CO | 33.1 | 23.1 | hydrogen transfer between molecules |

C=C[O-].N=C=NCC=O

| product | barrier (kcal/mol) | reaction energy (kcal/mol) | kind |
|---|---|---|---|
| C=CO.N=C=N/C=C\[O-] | 6.0 | -1.4 | hydrogen transfer between molecules |
| CC=O.N=C=N/C=C\[O-] | 13.7 | -10.9 | hydrogen transfer between molecules |
| C=COCC=O.N#C[NH-] | 25.6 | -6.0 | substitution at carbon |

C=C[O-].CC(C)CN=C=N

| product | barrier (kcal/mol) | reaction energy (kcal/mol) | kind |
|---|---|---|---|
| CC(C)CN=C=[N-].CC=O | 4.2 | -14.8 | hydrogen transfer between molecules |
| C=C(C)C.C=CO.N#C[NH-] | 43.1 | -5.0 |  |

C=C[O-].CSCN=C=N

| product | barrier (kcal/mol) | reaction energy (kcal/mol) | kind |
|---|---|---|---|
| C=CO/C([NH-])=N\CSC | 11.2 | -12.2 | addition |
| C=COC.N=C=NC[S-] | 26.7 | 0.8 | substitution at carbon |

C=C[O-].N=C=NCCCl

| product | barrier (kcal/mol) | reaction energy (kcal/mol) | kind |
|---|---|---|---|
| CC=O.[N-]=C=NCCCl | 4.4 | -12.4 | hydrogen transfer between molecules |
| C=CO/C([NH-])=N\CCCl | 10.5 | -5.7 | addition |
| C=CN=C=N.C=CO.[Cl-] | 18.2 | -21.3 | loss of chloride |
| C=COCCCl.N#C[NH-] | 32.7 | -3.8 | substitution at carbon |

C=C[O-].N=C=NCC(F)(F)F

| product | barrier (kcal/mol) | reaction energy (kcal/mol) | kind |
|---|---|---|---|
| C=CO/C([NH-])=N\CC(F)(F)F | 3.5 | -10.8 | addition |

C=C[O-].N=C=NCc1ccc(N)cc1

| product | barrier (kcal/mol) | reaction energy (kcal/mol) | kind |
|---|---|---|---|
| C=COC(=N)[N-]Cc1ccc(N)cc1 | 9.9 | -10.2 | addition |

CC(=O)[O-].COC(=O)CN=C=N

| product | barrier (kcal/mol) | reaction energy (kcal/mol) | kind |
|---|---|---|---|
| CC(=O)O.COC(=O)CN=C=[N-] | 2.6 | -1.5 | hydrogen transfer between molecules |
| COC(C)=O.N=C=NCC(=O)[O-] | 66.5 | 1.5 | substitution at carbon |

CC(=O)[O-].N=C=NCC(=O)O

| product | barrier (kcal/mol) | reaction energy (kcal/mol) | kind |
|---|---|---|---|
| CC(=O)O.[N-]=C=NCC(=O)O | 0.5 | -2.5 | hydrogen transfer between molecules |
| CC(=O)OCN=C=N.O=[C-]O | 74.5 | 54.2 | substitution at carbon |
| CC(=O)OCC(=O)[O-].N=C=N | 74.7 | -1.6 |  |

CC(=O)[O-].N=C=NCC=O

| product | barrier (kcal/mol) | reaction energy (kcal/mol) | kind |
|---|---|---|---|
| CC(=O)O.N=C=N/C=C\[O-] | 11.7 | 9.6 | hydrogen transfer between molecules |
| CC(=O)O.N=C=N/C=C/[O-] | 13.8 | 11.7 | hydrogen transfer between molecules |
| CC(=O)O/C([NH-])=N\CC=O | 16.6 | 5.5 | addition |
| CC(=O)OCC=O.N#C[NH-] | 29.6 | 5.8 | substitution at carbon |

CC#[O+].N=C=NC[N+](=O)[O-]

| product | barrier (kcal/mol) | reaction energy (kcal/mol) | kind |
|---|---|---|---|
| CO[N+](=O)CN=C=N.[C-]#[O+] | 64.2 | 10.3 | substitution at carbon |